Computed reactions, easiest found (gas phase, no zero-point energy; products apart)

Reactions of OC1C=CONP1

| product | barrier (kcal/mol) | reaction energy (kcal/mol) |
|---|---|---|
| N=P.O=C/C=C\O | 9.8 ± 0.5 | -6.4 ± 0.5 |
| N=P.O=C/C=C/O | 10.7 ± 0.5 | -9.2 ± 0.5 |
| NP1[C@H](C=O)[C@@H]1O | 38.9 ± 0.5 | -42.3 ± 0.5 |
| NP1[C@@H](O)[C@@H]1C=O | 43.5 ± 0.6 | -42.1 ± 0.5 |
| C1=CONP=C1.O | 57.3 ± 0.5 | 7.9 ± 0.5 |

---

Reactions of C=COC(=O)CC=S

| product | barrier (kcal/mol) | reaction energy (kcal/mol) |
|---|---|---|
| CC1OC(=O)C=CS1 | 45.3 ± 0.6 | -21.6 ± 0.6 |
| CC=O.O=C=CC=S | 54.3 ± 0.6 | 17.8 ± 0.6 |
| C=COC(=O)/C=C/S | 56.8 ± 0.6 | -3.2 ± 0.6 |
| C=COC1C=CSO1 | 84.7 ± 2.1 | 24.3 ± 0.6 |